Calculated reaction path (gas phase, electronic energies; ±1.4 kcal/mol)

P[C@]12C=C[SiH2][C@H]1OSCO2 → PC1(OC[S-])C=C[SiH2][O+]=C1

Reactant (Å):
P 0.7 2.0 -1.2
C -0.1 0.7 -0.1
C 0.7 0.3 1.1
C 1.5 -0.7 1.1
Si 1.4 -1.5 -0.6
C -0.2 -0.6 -1.0
O -1.2 -1.5 -0.5
S -2.8 -0.9 -0.4
C -2.3 0.4 0.7
O -1.4 1.3 0.2
H 1.9 1.4 -1.3
H 1.1 2.8 -0.1
H 0.6 1.0 1.9
H 2.2 -0.9 1.9
H 2.5 -1.2 -1.5
H 1.2 -3.0 -0.6
H -0.5 -0.4 -2.0
H -3.2 1.0 1.0
H -1.9 -0.1 1.6

Transition state (Å), 38.2 kcal/mol above it:
P 0.5 2.4 -1.1
C -0.1 0.9 -0.3
C 0.8 0.5 0.9
C 1.4 -0.7 1.0
Si 1.0 -1.9 -0.4
C -0.0 -0.3 -1.3
O -0.7 -1.4 -0.9
S -2.6 -1.2 -0.3
C -2.1 0.1 0.7
O -1.4 1.2 0.1
H 1.9 2.0 -1.3
H 0.8 3.1 0.1
H 0.8 1.2 1.7
H 2.0 -0.9 1.9
H 2.0 -2.1 -1.4
H 0.6 -3.2 0.2
H -0.2 0.0 -2.3
H -3.0 0.6 1.2
H -1.5 -0.3 1.6

Product (Å), at +26.1 kcal/mol:
P 0.4 2.6 -1.1
C -0.0 0.9 -0.4
C 0.8 0.5 0.8
C 1.4 -0.7 0.9
Si 0.9 -2.1 -0.3
C -0.0 -0.1 -1.5
O -0.2 -1.4 -1.2
S -2.7 -1.3 -0.2
C -2.0 0.1 0.8
O -1.4 1.1 0.1
H 1.8 2.3 -1.1
H 0.5 3.2 0.2
H 1.0 1.2 1.5
H 2.0 -0.9 1.8
H 2.1 -2.5 -1.1
H 0.3 -3.2 0.4
H -0.5 0.3 -2.4
H -2.9 0.5 1.3
H -1.3 -0.3 1.6

Bond lengths, start to saddle to product (Å; atoms in order): Si5–C6 1.91, 2.09, 2.57; O7–S8 1.67, 2.03, 2.63; Si5–O7 2.61, 1.80, 1.67